Calculated reactions and barriers (electronic energies, gas phase; closed-shell steps only; from a machine-learned potential)

[O-][N+:2]([C:1]1=CCCC1C(F)(F)F)=[O:3]>>O=[N:2][O:3][C:1]1=CCCC1C(F)(F)F
broken C1–N2; formed C1–O3
activation energy 60.1 ± 0.8 kcal/mol, energy change -0.1 ± 0.8 kcal/mol

O=[N+](C1=C[CH2:1]CC1C(F)(F)F)[O-:2]>>[O-]/[N+](=C1\C=[CH:1]CC1C(F)(F)F)[OH:2]
broken C1–H3; formed O2–H3
activation energy 88.4 ± 0.9 kcal/mol, energy change 7.3 ± 0.8 kcal/mol

* * *

CC([CH:1]1CCC=C1S(C)(=O)=O)=[O:2]>>C/C(=[C:1]1\CCC=C1S(C)(=O)=O)[OH:2]
broken C1–H3; formed O2–H3
activation energy 53.9 ± 0.8 kcal/mol, energy change 3.1 ± 0.8 kcal/mol

CS(=O)(=O)C1=CCCC1C([CH3:1])=[O:2]>>CS(=O)(=O)C1=CCCC1C(=[CH2:1])[OH:2]
broken C1–H3; formed O2–H3
activation energy 68.3 ± 0.9 kcal/mol, energy change 10.5 ± 0.8 kcal/mol

* * *

CCB(S)/C(C#[C:2]F)=C/N=[CH2:1]>>CCB(S)C1=C=[C:2](F)[CH2:1]N=C1
formed C1–C2
activation energy 22.1 ± 0.8 kcal/mol, energy change -11.1 ± 0.9 kcal/mol

* * *

C(/C=[O+]\[O-:1])=[CH2:2]>>C1=C[CH2:2][O:1]O1
formed O1–C2
activation energy 12.8 ± 0.2 kcal/mol, energy change -28.6 ± 0.2 kcal/mol

C=[CH:2]/C=[O+]\[O-:1]>>C=[C:2]=CO[OH:1]
broken C2–H3; formed O1–H3
activation energy 26.4 ± 0.2 kcal/mol, energy change -2.4 ± 0.3 kcal/mol

C(/[CH:1]=[O+]\[O-:2])=[CH2:3]>>C1=[CH:3][CH:1]1O[OH:2]
broken C3–H4; formed C1–C3, O2–H4
activation energy 44.6 ± 0.3 kcal/mol, energy change 11.2 ± 0.3 kcal/mol

* * *

C[C:2]12COCC1=NC(=[CH2:1])[S:3]2>>C[C:2]1=C(/N=C2/[CH2:1][S:3]2)COC1
broken C2–S3; formed C1–S3
activation energy 54.2 ± 0.8 kcal/mol, energy change 21.9 ± 0.7 kcal/mol

C=C1SC2(C)C(=[N:1]1)[CH2:2][O:3][CH2:4]2>>C=C1SC(C)([CH:4]=[O:3])C(=[CH2:2])[NH:1]1
broken C2–O3, C4–H5; formed N1–H5
activation energy 77.2 ± 2.1 kcal/mol, energy change -2.6 ± 0.7 kcal/mol

CC12SC(=[CH2:1])N=[C:2]1CO[CH2:3]2>>C[C@@]12SC([CH3:1])=N[C@@:2]13CO[C@@H:3]23
broken C3–H4; formed C1–H4, C2–C3
activation energy 77.9 ± 0.7 kcal/mol, energy change 22.6 ± 0.7 kcal/mol

C=C1SC2(C)CO[CH2:2]C2=[N:1]1>>C=C1SC2(C)CO[CH:2]=C2[NH:1]1
broken C2–H3; formed N1–H3
activation energy 88.5 ± 0.7 kcal/mol, energy change 7.3 ± 0.7 kcal/mol

* * *

C=C([NH:1]C1=CC1)[O:2]C(C)C>>C=C([N-:1]C1=CC1)[OH+:2]C(C)C
broken N1–H3; formed O2–H3
activation energy 57.3 ± 0.7 kcal/mol, energy change 53.5 ± 0.7 kcal/mol

C=C(OC(C)C)[NH:1][C:2]1=C[CH2:3]1>>C=C(OC(C)C)/[N:1]=[CH:2]\C=[CH2:3]
broken N1–H4, C2–C3; formed C2–H4
activation energy 72.6 ± 0.7 kcal/mol, energy change -29.6 ± 0.7 kcal/mol

C=C(OC(C)C)[NH:1][C:2]1=C[CH2:3]1>>C=C(OC(C)C)[N:1]=[C:2]=C[CH3:3]
broken N1–H4, C2–C3; formed C3–H4
activation energy 74.8 ± 0.9 kcal/mol, energy change -24.1 ± 0.7 kcal/mol

C=C(OC(C)C)[NH:1]C1=[CH:2]C1>>C=C(OC(C)C)[N:1]=C1C[CH2:2]1
broken N1–H3; formed C2–H3
activation energy 82.2 ± 0.7 kcal/mol, energy change -9.8 ± 0.7 kcal/mol